Calculated reactions (electronic energies, gas phase; products apart; closed-shell steps only)

reactant: CCCC(C)[NH:1][CH2:2][NH2:3]
product: CCCC(C)[NH2:1].[CH2:2]=[NH:3]
bonds: broken N1-C2, N3-H4; formed N1-H4
reaction energy: +72 ± 2 kJ/mol
barrier: 230 ± 2 kJ/mol

reactant: CCCC(C)[NH:1][CH2:2][NH2:3]
product: CCCC(C)[N:1]=[CH2:2].[NH3:3]
bonds: broken N1-H4, C2-N3; formed N3-H4
reaction energy: +42 ± 2 kJ/mol
barrier: 246 ± 2 kJ/mol

reactant: CCC[CH:1]([CH3:2])[NH:3]CN
product: CCC[CH:1]=[CH2:2].NC[NH2:3]
bonds: broken C1-N3, C2-H4; formed N3-H4
reaction energy: +78 ± 2 kJ/mol
barrier: 297 ± 2 kJ/mol

reactant: CCC[CH:1]([CH3:2])[NH:3]CN
product: CCC/[CH:1]=[N:3]/CN.[CH4:2]
bonds: broken C1-C2, N3-H4; formed C2-H4
reaction energy: +50 ± 2 kJ/mol
barrier: 353 ± 9 kJ/mol

reactant: CC[CH2:1][CH:2](C)[NH:3]CN
product: C/[CH:2]=[N:3]\CN.CC[CH3:1]
bonds: broken C1-C2, N3-H4; formed C1-H4
reaction energy: +73 ± 2 kJ/mol
barrier: 429 ± 2 kJ/mol

* * *

reactant: C[CH:1]1C[S:2]C=C1Cl
product: C[C:1]1=C(Cl)[CH-][SH+:2]C1
bonds: broken C1-H3; formed S2-H3
reaction energy: +225 ± 2 kJ/mol
barrier: 260 ± 2 kJ/mol

reactant: CC1[CH2:1][S:2]C=[C:3]1Cl
product: C[C@H]1[CH2:1][C@@:3]1(Cl)C=[S:2]
bonds: broken C1-S2; formed C1-C3
reaction energy: +104 ± 2 kJ/mol
barrier: 264 ± 9 kJ/mol

reactant: C[CH:1]1C(Cl)=C[S:3][CH2:2]1
product: C[C:1](=C(Cl)C=[S:3])[CH3:2]
bonds: broken C1-H4, C2-S3; formed C2-H4
reaction energy: +58 ± 2 kJ/mol
barrier: 300 ± 2 kJ/mol

reactant: C[CH:1]1[CH2:2][S:3]C=[C:4]1Cl
product: C[C:1](=[CH2:2])[CH:4](Cl)C=[S:3]
bonds: broken C1-H5, C2-S3; formed C4-H5
reaction energy: +82 ± 2 kJ/mol
barrier: 336 ± 2 kJ/mol

reactant: ClC1=C[S:4][CH2:3][CH:2]1[CH3:1]
product: Cl/C(C=[S:4])=[CH:2]/[CH2:3][CH3:1]
bonds: broken C1-C2, C3-S4; formed C1-C3
reaction energy: +73 ± 2 kJ/mol
barrier: 337 ± 2 kJ/mol

* * *

reactant: CNC(C#C[NH:2]N)=[O:1]
product: CNC(=C=C=[N:2]N)[OH:1]
bonds: broken N2-H3; formed O1-H3
reaction energy: +55 ± 2 kJ/mol
barrier: 176 ± 2 kJ/mol

reactant: C[NH:1]C(C#CNN)=[O:2]
product: C/[N:1]=C(\C#CNN)[OH:2]
bonds: broken N1-H3; formed O2-H3
reaction energy: +51 ± 2 kJ/mol
barrier: 190 ± 2 kJ/mol

reactant: CNC(C#[C:2]N[NH2:3])=[O:1]
product: CNC(=C=[C:2]1N[NH:3]1)[OH:1]
bonds: broken N3-H4; formed O1-H4, C2-N3
reaction energy: +143 ± 2 kJ/mol
barrier: 223 ± 2 kJ/mol

reactant: C[NH:1][C:2](=O)C#C[NH:3]N
product: C[NH2:1].N[N:3]=C=C=[C:2]=O
bonds: broken N1-C2, N3-H4; formed N1-H4
reaction energy: +107 ± 2 kJ/mol
barrier: 226 ± 2 kJ/mol

reactant: C[NH:1]C(=O)[C:2]#CNN
product: C/[N:1]=C(\[O-])[CH:2]=C=[NH+]N
bonds: broken N1-H3; formed C2-H3
reaction energy: +161 ± 2 kJ/mol
barrier: 248 ± 2 kJ/mol